Easiest reactions found, calculated (gas phase, no zero-point energy)

# CO/C(C)=N/C(C)=C(C)C

| product | reaction energy (kcal/mol) | barrier (kcal/mol) |
|---|---|---|
| C=C(/N=C(/C)C(C)C)OC | 11.5 ± 0.7 | 47.4 ± 0.7 |

# C[C@@]1(C(=O)Cl)C[C@H]2O[C@H]2O1

| product | reaction energy (kcal/mol) | barrier (kcal/mol) |
|---|---|---|
| CC1(C(=O)Cl)CC(=O)CO1 | -19.6 ± 0.7 | 53.0 ± 0.7 |
| CC1(C(=O)Cl)CCC(=O)O1 | -38.8 ± 0.7 | 66.7 ± 2.1 |